[R]C(O)CC(C)=O (loss of water): calculated barriers against R (gas phase, no zero-point energy; products apart; closed-shell steps only; lowest routes found; from a machine-learned potential)

R = dimethylamino: CC(=O)CC(O)N(C)C → CC(=O)/C=C/N(C)C.O

barrier, reaction energy (kcal/mol)
acetyl: 58.7 ± 0.4, 14.4 ± 0.4
trimethylsilyl: 60.2 ± 0.7, 8.9 ± 0.7
hydroxy: 58.7 ± 0.3, 17.2 ± 0.3
hydroxymethyl: 67.9 ± 0.3, 17.2 ± 0.3
ethyl: 62.8 ± 0.3, 14.2 ± 0.3
dimethylamino: 48.6 ± 0.6, 6.7 ± 0.6